Calculated reactions (electronic energies, gas phase; relative to separate molecules; from a machine-learned potential)

CN=[N+]=[N-].COC(=O)/C=C/[Si](C)(C)C

| product | barrier (kcal/mol) |
|---|---|
| COC(=O)[C@@H]1[C@@H]([Si](C)(C)C)N=NN1C | 14.3 ± 1.0 |
| COC(=O)[C@@H]1N=NN(C)[C@H]1[Si](C)(C)C | 14.5 ± 1.0 |


COC(=O)/C=C\S.COO

| product | barrier (kcal/mol) |
|---|---|
| COOC(S)/C=C(\O)OC | 32.5 ± 0.7 |


C=COC.COC(=O)/C=C\C(=O)O

| product | barrier (kcal/mol) |
|---|---|
| COC(=O)/C=C\C(=O)OC(C)OC | 22.2 ± 0.5 |
| COC1=C[C@@H](C(=O)O)[C@@H](OC)CO1 | 45.0 ± 0.5 |


C=COC.CC#C/C=C/C(=O)OC

| product | barrier (kcal/mol) |
|---|---|
| COC(=O)[C@@H]1C=C=C(C)C[C@H]1OC | 28.4 ± 0.5 |
| COC(=O)[C@@H]1C=C=C(C)[C@H](OC)C1 | 33.8 ± 0.5 |
| COC(=O)[C@@H]1C=C=C(C)[C@@H](OC)C1 | 36.1 ± 2.1 |
| C=COCC(C#CC)/C=C(\O)OC | 64.7 ± 0.5 |